Computed reactions and their energies (gas phase, no zero-point energy; products apart; from a machine-learned potential, ±0.6 kcal/mol)

reactant: C[CH:1]=C=[N:2][C:3](Cl)(Cl)[CH3:4]
product: C[CH2:1]C#[N:2].Cl[C:3](Cl)=[CH2:4]
bonds: broken N2–C3, C4–H5; formed C1–H5
reaction energy: -4 kcal/mol

reactant: C[CH:1]=C=N[C:2](C)(Cl)[Cl:3]
product: C[C:1]#C/N=[C:2](/C)Cl.[ClH:3]
bonds: broken C1–H4, C2–Cl3; formed Cl3–H4
reaction energy: 15 kcal/mol

reactant: CC=C=N[C:1](Cl)([CH3:2])[Cl:3]
product: CC=C=N[C:1](Cl)=[CH2:2].[ClH:3]
bonds: broken C1–Cl3, C2–H4; formed Cl3–H4
reaction energy: 16 kcal/mol

reactant: CC(Cl)(Cl)[N:2]=C=[CH:1]C
product: CC(Cl)(Cl)[NH:2]C#[C:1]C
bonds: broken C1–H3; formed N2–H3
reaction energy: 10 kcal/mol

* * *

reactant: O[CH:1]1C(C(=S)Cl)=CN[O:2]1
product: O/[CH:1]=C(\C=[NH+]/[O-:2])C(=S)Cl
bonds: broken C1–O2
reaction energy: -1 kcal/mol

reactant: S=C(Cl)C1=C[NH:3]O[CH:2]1[OH:1]
product: S=C(Cl)c1c[n:3]o[cH:2]1.[OH2:1]
bonds: broken O1–C2, N3–H4; formed O1–H4
reaction energy: -11 kcal/mol

reactant: O[CH:1]1O[NH:2]C=C1C(=S)Cl
product: O[c:1]1o[n:2]cc1C(=S)Cl.[H:3][H:4]
bonds: broken C1–H3, N2–H4; formed H3–H4
reaction energy: -1 kcal/mol

* * *

reactant: C[C:4]#C[NH:3][S+:2]1C[BH2-:1]1
product: C1[BH:1][S:2]1.C[CH:4]=C=[NH:3]
bonds: broken B1–H5, S2–N3; formed C4–H5
reaction energy: -17 kcal/mol

reactant: C[C:4]#C[NH:3][S+:2]1[BH2-][CH2:1]1
product: C[CH:4]=C=[NH:3].[BH2-]1[CH:1]=[S+:2]1
bonds: broken C1–H5, S2–N3; formed C4–H5
reaction energy: 8 kcal/mol

reactant: C[C:3]#CN[S+:2]1[BH2-][CH2:1]1
product: C[C:3]1=C=[NH+][S:2][BH2-][CH2:1]1
bonds: broken C1–S2; formed C1–C3
reaction energy: -8 kcal/mol

reactant: CC#CN[S+:3]1[BH2-:1][CH2:2]1
product: CC#CN[S:3][BH:1][CH3:2]
bonds: broken B1–H4, C2–S3; formed C2–H4
reaction energy: -24 kcal/mol